Loss of formaldehyde, calculated (gas phase, electronic energies; products apart; closed-shell steps only; from a machine-learned potential)

barrier, reaction energy in kcal/mol
- CC(CO)N=S → C/C=N/S.C=O: 30.9 ± 2.0, +3.8 ± 2.0
- C[C@H](NCO)[C@@](C)(O)Br → C=O.C[C@H](N)[C@@](C)(O)Br: 43.2 ± 0.6, +19.0 ± 0.6
- C/N=C(\C)COC → C=C(C)NC.C=O: 53.6 ± 0.5, +9.9 ± 0.5
- C/N=C(\COC)c1ccc(C(F)(F)F)cc1 → C=C(NC)c1ccc(C(F)(F)F)cc1.C=O: 55.2 ± 1.1, +7.3 ± 1.1
- C/N=C(\CC=O)c1ccc(F)cc1 → C=NC(=C)c1ccc(F)cc1.C=O: 59.8 ± 0.9, +30.3 ± 0.9
- CC[C@]1([C@H](F)Cl)CO1 → C/C=C\C(F)Cl.C=O: 84.2 ± 0.6, +11.9 ± 0.6
- CO/C=N/[SiH](Cl)OC → C=O.CO/C=N/[SiH2]Cl: 84.4 ± 0.6, +54.8 ± 0.6
- C=C(C)C(C)(C)/C(CO)=N/C → C=C(C)C(C)(C)/C=N/C.C=O: 92.2 ± 0.8, +17.9 ± 0.8
- CC(C)(Cl)C([SiH3])CCO → C=O.CC([SiH3])C(C)(C)Cl: 93.4 ± 0.6, +17.6 ± 0.6
- C/N=C/Cc1ccc(OC)cc1 → C/N=C/Cc1ccccc1.C=O: 108.7 ± 0.9, +12.9 ± 0.8